Calculated barriers (electronic energies, gas phase; relative to separate molecules; closed-shell steps only; machine-learned potential, ±0.6 kcal/mol)

reactant: C=C=CC.O=C1C2CCN12
product: C=CC(=C)[C@]1(O)[C@H]2CCN21
barrier: 28.5 kcal/mol


reactant: CCC1=NC[C@H]2C[C@@H]12
product: CCC1=CCCC=N1
barrier: 57.1 kcal/mol

reactant: CCC1=NC[C@H]2C[C@@H]12
product: CCC1=CCC=CN1
barrier: 64.4 kcal/mol

reactant: CCC1=NC[C@H]2C[C@@H]12
product: CCC1=CC=CCN1
barrier: 77.5 kcal/mol


reactant: COC#COC1(F)CN1
product: COC=C=O.FC1=NC1
barrier: 35.0 kcal/mol

reactant: COC#COC1(F)CN1
product: COC(=C=O)CC(=N)F
barrier: 38.3 kcal/mol

reactant: COC#COC1(F)CN1
product: COC#COC1=NC1.F
barrier: 58.5 kcal/mol

reactant: COC#COC1(F)CN1
product: C/N=C(\F)OC#COC
barrier: 61.3 kcal/mol

reactant: COC#COC1(F)CN1
product: COC#CO.FC1=NC1
barrier: 64.0 kcal/mol

reactant: COC#COC1(F)CN1
product: COC=C=O.FC1=CN1
barrier: 67.0 kcal/mol


reactant: N=C1COO1.NO/C(F)=C/O
product: N=C(COO)NO/C(F)=C/O
barrier: 37.5 kcal/mol

reactant: N=C1COO1.NO/C(F)=C/O
product: NOC(F)(CO)NC1=COO1
barrier: 47.1 kcal/mol